Calculated relative energies of isomers, kJ/mol (electronic energies, gas phase; best shapes found; machine-learned potential, ±2 kJ/mol)

CC/C=C\C(N)=O  0
C=CC(C)C(N)=O  1
C=CCC(=N)OC  96
C=C/C=C(/N)OC  138

S=C1C2=C1CCCC2  0
C=CC1=C(CC)C1=S  16
C/C=C1\C(=S)\C1=C/C  72
C/C=C1\C(=S)\C1=C\C  73
C=CC1=C(SC)C1=C  92
C=CC1=C(S)C/1=C\C  94
C/C=C1/C(=S)C12CC2  114
CCC1=C2SCC=C12  123
C=CC1=C(S)C12CC2  154
C=C=C1C(S)=C1CC  161

Cc1ccc(C)/c(=N/CCl)s1  0
C=C1C=CC(C)/C(=N/CCl)S1  57
C=C1S/C(=N\CCl)[C@]2(C)C[C@H]12  69
C=C1S/C(=N\CCl)[C@@H]2C[C@H]1C2  87
C=C=C[C@H]1[C@H](C)C(=S)N1CCl  161

NCC/C=C(\Br)CNC=O  0
NCCCC1(Br)CN=CO1  5
NCCCC(Br)/C=N\C=O  39
NCCCC1(Br)CN1C=O  90
NCCCC1(Br)CN[C]O1  118

NO/C=C/C(=O)C(N)=O  0
NOC=C=C(O)C(N)=O  110
N=C(O)C(O)=C=CON  172
NO/C=C1/C(=O)C1(N)O  256

N#CC(=N)C(F)=S  0
N#C/N=C\C(F)=S  29
N#CC1(F)SC1=N  55
N#CC1=NC1(F)S  117

CP1CCSC1C=O  0
CP1C[C@H]2O[C@@H]1CS2  11
C[C@H]1CO[C@@H]2CSP12  15
CP1C=CSC1CO  27
CP1[C@H]2CS[C@@H]1CO2  35
CP1C=COC1CS  63
CPC1CSC=CO1  87
CP12=CCOC1CS2  142

C=C(C)CC(=O)OC(=O)O  0
CC1=CC(=O)OC(O)OC1  77
C=C1CC(O)(OC(=O)O)C1  82

Cc1ccc(CO)c(N=O)c1  0
Cc1ccc(CON=O)cc1  25
C=C1C=CC(C)=CC1ON=O  143

C=C(P)/C=C/Br  0
C=C/C(P)=C/Br  1
P=C1CCC1Br  19
P[C@]12C[C@H]1[C@@H]2Br  89